Lowest calculated barriers found (gas phase, no zero-point energy; reactants and products apart; closed-shell steps only)

reaction, barrier, reaction energy (kJ/mol)
CONC[BH-]1C[NH2+]1>>CONCB1CN1.[H][H],214 ± 2,127 ± 2
CONC[BH-]1C[NH2+]1>>C=[NH+][BH2-]CNOC,292 ± 2,24 ± 2
FC1CCCN=N1>>C1=NN=CCC1.F,253 ± 2,20 ± 2
FC1CCCN=N1>>C=C.C=N/N=C/F,257 ± 2,136 ± 2
FC1CCCN=N1>>C1=CN=NCC1.F,259 ± 2,52 ± 2
FC1CCCN=N1>>CC/C=N\N=C\F,448 ± 2,13 ± 2
FC1CCCN=N1>>C=N/N=C(/F)CC,455 ± 2,2 ± 2
COC1=C[C@@H]2C[C@@]1(F)O[C@H]2C>>CC=O.COC1=C(F)CC=C1,170 ± 3,82 ± 3
COC1=C[C@@H]2C[C@@]1(F)O[C@H]2C>>C=C[C@@H]1C=C(OC)[C@@](O)(F)C1,263 ± 3,-26 ± 3
C/C=N/C=C=NCC>>C/C=N/CC#N.C=C,167 ± 2,-9 ± 2
C/C=N/C=C=NCC>>C=CNC=C=NCC,293 ± 2,39 ± 2
CO[C@@](F)(Cl)[Si@]1(S)CS1>>COC(F)(Cl)[Si]1([S-])C[SH+]1,123 ± 3,50 ± 3
CO[C@@](F)(Cl)[Si@]1(S)CS1>>COC(F)(Cl)[Si](=S)SC,185 ± 3,-26 ± 3
CO[C@@](F)(Cl)[Si@]1(S)CS1>>C[O+]([C@@H](F)Cl)[Si@]1([S-])CS1,262 ± 3,23 ± 3
CO[C@@](F)(Cl)[Si@]1(S)CS1>>CO[C@@](F)(Cl)[Si@@H](S)C=S,297 ± 3,91 ± 3
CO[C@@](F)(Cl)[Si@]1(S)CS1>>CF.O=C(Cl)[Si]1(S)CS1,299 ± 3,17 ± 3
N#COC1=N[C@@H]2N[C@H]12>>N#COc1c[nH]cn1,137 ± 9,-286 ± 2
N#COC1=N[C@@H]2N[C@H]12>>N#CC1C=N1.N#CO,191 ± 2,-60 ± 2
N#COC1=N[C@@H]2N[C@H]12>>N#COC1=N[C]NC1,219 ± 2,-74 ± 2
N#COC1=N[C@@H]2N[C@H]12>>N#CO[C@]12C=N[C@H]1N2,253 ± 2,36 ± 2
N#COC1=N[C@@H]2N[C@H]12>>N#COC1=NCN[C]1,258 ± 2,-94 ± 2
N#COC1=N[C@@H]2N[C@H]12>>N#COC1N=CC1=N,263 ± 9,-104 ± 2
N#COC1=N[C@@H]2N[C@H]12>>N#CC1=CN1.N=C=O,313 ± 2,-23 ± 2
C[Si@@]1([SiH3])CCC[C@@H]1Br>>Br.C[Si]1([SiH3])C=CCC1,204 ± 2,75 ± 2
C[Si@@]1([SiH3])CCC[C@@H]1Br>>C[C@@H]1CCC[Si@@]1([SiH3])Br,217 ± 3,-108 ± 2
C[Si@@]1([SiH3])CCC[C@@H]1Br>>C[Si]1=CCCC1.[SiH3]Br,251 ± 9,93 ± 2
C[Si@@]1([SiH3])CCC[C@@H]1Br>>C=[Si]([SiH3])CCCCBr,379 ± 2,173 ± 2
C=C1PNC1=O.CCOCN1N=CN1>>C=CPN=C=O.CCOCN1N=CN1,291 ± 4,-28 ± 4